[1,3] hydrogen shift, calculated (gas phase, no zero-point energy; closed-shell steps only)

(barrier; kcal/mol)
COC(/C=C/N)(CCO)SC | COC(/[C-]=C/[NH3+])(CCO)SC | 74.5 ± 0.8
CCC([SiH2]O)C(=C=N)CS | CC[C@@H]([SiH2]O)[C@@H](C#[NH+])C[S-] | 49.2 ± 0.7
CCN(NC=N)C(=O)CBr | CCN(/N=C/N)C(=O)CBr | 45.9 ± 0.7
C=NC(S)C(=C=O)C=N | C=N[C@@H]([S-])[C@H](C#[O+])C=N | 53.4 ± 0.6
O=Cc1nnc(O)o1 | O=Cc1n[nH]c(=O)o1 | 48.9 ± 0.6
CS/C=C(\ON)C(C)C#CO | C/[S+]=C/[C@@H](O[NH-])[C@@H](C)C#CO | 69.5 ± 2.1
CC(=O)CC1CCCCC1 | C=C(O)CC1CCCCC1 | 68.8 ± 0.4
CC(=N)C=C(N)N | CC(=N)/C=C(\[NH-])[NH3+] | 54.9 ± 0.5
COC(=O)[C@H]1CC[C@H](CCl)CC1 | COC(O)=C1CCC(CCl)CC1 | 82.8 ± 0.8
CC1=C2NC(CCC2=S)C1 | C[C@@H]1C[C@@H]2CCC(=S)C1=N2 | 73.2 ± 2.1
C=COC1=CNC1=O | C=COC1=CN=C1O | 76.0 ± 0.6
CNN1CNC(=N)CS1 | CNN1CN=C(N)CS1 | 44.3 ± 0.6
NC(=O)[C@H]1CC[C@@H](Br)CC1 | NC(O)=C1CCC(Br)CC1 | 68.7 ± 0.7
CC(CO)C(C)(C)C(N)=O | CC(CO)C(C)(C)C(=N)O | 45.0 ± 0.7
C/N=N/C(Br)=C=O | C=NNC(Br)=C=O | 68.4 ± 0.5
OC1=C=NC=C(O)S1 | O=c1cncc(O)s1 | 17.0 ± 0.6
CC(=O)CC1CCCCC1 | C/C(O)=C/C1CCCCC1 | 73.8 ± 0.4
O=c1[nH]oc(Br)c1CCl | Oc1noc(Br)c1CCl | 50.4 ± 0.6
C=C1C(=C=C(O)CC)C1O | C=C1/C(=C\C(=O)CC)C1O | 45.4 ± 0.4
CC(C)C(=O)N(C)S | CC(C)=C(O)N(C)S | 71.7 ± 0.6
CCCC(C)(N)C(O)=S | CCCC(C)(N)C(=O)S | 31.4 ± 0.6
C=C1NCC(=O)C1=O | [CH-]=C1[NH2+]CC(=O)C1=O | 77.1 ± 0.6
CCC(S)NCCl | CCC([S-])[NH2+]CCl | 34.3 ± 0.5
CC(=O)C1CCCCC1 | C=C(O)C1CCCCC1 | 68.0 ± 0.4
NC1(CBr)CCCO1 | [NH3+]C1([CH-]Br)CCCO1 | 68.8 ± 0.6